Addition: 25 computed examples (gas phase, no zero-point energy; relative to separate molecules; closed-shell steps only; ±0.8 kcal/mol)

barrier, reaction energy in kcal/mol
C/C=C/OPO.C=C=CC(=S)Br | CCC(CC#CC(=S)Br)OPO | 38.8 | -24.8
N#CC1=CNS1.NC(=O)P1CC1 | N=C(OC(=N)P1CC1)C1=CNS1 | 28.4 | 8.4
C=C(O)C(=O)S.O=C(F)N1OO1 | O=C(S)C(=O)CC(O)(F)N1OO1 | 17.8 | -19.9
FC1=CSCC1.O=c1[nH][nH]nc1Cl | FC1(Oc2n[nH]nc2Cl)CCSC1 | 21.5 | -32.2
C/N=N/C1=CS1.CN(F)C(N)=O | CN/N=C1/SC1NC(=O)N(C)F | 27.2 | -42.8
C=CN(C)CS.Nc1occc1F | CC(Nc1occc1F)N(C)CS | 39.3 | -16.0
C1CC2=C1OO2.N/C=C\OCCl | N=C[C@@H](OCCl)[C@@]12CC[C@@H]1OO2 | 3.4 | -74.7
CC#CNO.O=C1[C@@H]2S[C@]12Cl | CC#CNO[C@]1(O)[C@@H]2S[C@@]21Cl | 26.9 | -16.7
C1=NPCO1.CCNC(F)=S | CCNC(F)(S)P1COC=N1 | 55.8 | -7.3
BrC1CC=CS1.CP1CC=CN1 | CP1C=C[C@@H]([C@@H]2CC[C@@H](Br)S2)N1 | 39.8 | -21.8
NC(=O)n1cnc(=O)s1.S=CC1=CC1 | O=C(N[C@@H]1C[C@H]1C=S)n1cnc(=O)s1 | 44.4 | -44.0
CC/C=C\F.CC1(O)C=C1 | CCCC(F)OC1(C)C=C1 | 54.5 | -25.3
C/C=C/CS.NC1CCC=N1 | C[C@@H](CCS)[C@H]1CCC(N)=N1 | 35.2 | -33.8
CNC1=CCN1.N#CC1O[SiH2]1 | C/N=C1\NC[C@@H]1C(=N)[C@@H]1O[SiH2]1 | 16.0 | -24.9
C=C1CC(=C)C1.O=C(Br)P1CN1 | C=C1CC(C)(N2CP2C(=O)Br)C1 | 49.6 | -24.7
CC(=S)/N=C\Br.CC1=NC1(C)F | CC1=N[C@@]1(F)C[C@H](Br)/N=C(/C)S | 44.2 | -21.6
C=C(Cl)C(=O)S.CCN=C=S | C/C=N/C(=S)C(C)(Cl)C(=O)S | 41.8 | -10.6
C=NNCCF.CC(F)(Cl)C=N | CN(NCCF)C(=N)C(C)(F)Cl | 69.4 | -19.5
C=C(C)C(=O)Br.N#CN(S)C#N | C=C(C)C(O)(Br)SN(C#N)C#N | 37.2 | -8.7
B1C=CNC1.C/C=C(\F)CS | C[C@@H]([C@H]1BCN=C1)[C@@H](F)CS | 45.2 | -9.2
COC1C=N1.O=Cc1cccs1 | COC1=CN1C1C=C(C=O)SC1 | 58.6 | 34.6
N#CC1=CNS1.NC(=O)P1CC1 | N=C=C1SNC1NC(=O)P1CC1 | 64.7 | 11.0
C=NOC#CC.CC(S)=C(O)O | CC#CONCC(O)(O)C(C)=S | 27.4 | -15.8
C=NCC[SiH3].CC(=S)C1NP1 | C[C@@](S)(C/N=C/C[SiH3])[C@H]1NP1 | 30.1 | -22.0
ClC1=C=NCN1.N=NC12N=S1N2 | N=NC12N=S1(C1(Cl)C=NCN1)=N2 | -7.3 | -49.8